Isomers, calculated energies in kJ/mol (gas phase, electronic energies; best shapes found; ±3 kJ/mol)

isomer,energy
CNC(=C=NC(C)=O)CC#N,0
C/N=C(\CC#N)C1=NC1(C)O,65
CNC1=C(/N=C(/C)O)C1C#N,73

---

isomer,energy
CN(C)N1C(=O)CC(=O)NC1=O,0
CN(C)n1c(=O)cc(O)[nH]c1=O,39
CN(C)N1C(=O)CC(O)=NC1=O,57
CN(C)N1C(=O)CC(=O)N=C1O,73
CC(=O)N(C(=O)N=C=O)N(C)C,75
CN(C)NC(=O)NC(=O)C=C=O,150

---

isomer,energy
C=NC[C@@H]1C[C@H](O)O1,0
C=CCN(C)OC=O,81
C=CON(C)CC=O,141
CN1C[C@@H]2C[C@@H](O2)O1,142

---

isomer,energy
N#CN1C=CCC1,0
N#C/N=C\C1CC1,52
C1=CC2=NN2CC1,219
N#C[NH+]1C=C[CH-]C1,287

---

isomer,energy
C=C(C)N1C(=O)CC(=O)NC1=O,0
C=C(C)N1C(=O)CC(O)=NC1=O,58
C=C(C)N1C(=O)CC(=O)N=C1O,77
C=C(C)N(C(C)=O)C(=O)N=C=O,81
C=C(C)NC(=O)CC(=O)N=C=O,83

---

isomer,energy
C/C(NN)=C1/CSCC1=O,0
CSCC(=C=O)/C(C)=N/N,64
CSCC1=C(C)N(N)C1=O,88
C=[S+]CC(=C/[O-])/C(C)=N/N,218